Calculated reaction path (electronic energies, gas phase; from a machine-learned potential, ±1 kJ/mol)

C=C/C=[O+]\[O-] → C1=COOC1 (ring closure (ring of 5))

9
reactant, positions in Å
C -0.059 -1.181 0.029
O -1.094 -1.341 -0.715
O -1.684 -0.253 -1.246
C 0.583 0.038 0.388
C 0.232 1.290 0.020
H 0.308 -2.132 0.384
H 1.443 -0.103 1.029
H -0.617 1.469 -0.616
H 0.822 2.122 0.378

9
transition state, 54 kJ/mol above the reactant
C -0.046 -1.215 0.121
O -0.794 -1.267 -0.956
O -1.254 -0.014 -1.296
C 0.473 -0.015 0.531
C 0.036 1.184 -0.044
H 0.284 -2.191 0.447
H 1.415 -0.060 1.063
H -0.971 1.543 0.021
H 0.792 1.942 -0.237

9
product, -120 kJ/mol relative to the reactant
C 0.120 -1.234 0.082
O -0.714 -1.170 -0.984
O -0.843 0.273 -1.277
C 0.493 -0.065 0.581
C -0.186 0.998 -0.222
H 0.354 -2.241 0.381
H 1.136 0.098 1.426
H -0.932 1.552 0.356
H 0.505 1.698 -0.692

Bond lengths, start to saddle to product (Å; atoms in order): O3–C5 2.77, 2.16, 1.44


[O-]/[O+]=C\C1CO1 → C1OC1C1OO1 (ring closure (ring of 3))

10
reactant, positions in Å
C 0.908 0.100 0.780
O 0.922 -0.642 1.807
O 0.102 -1.727 1.780
C 0.119 -0.238 -0.398
C -0.945 0.676 -0.844
O 0.317 0.648 -1.498
H 1.540 0.975 0.842
H 0.033 -1.294 -0.614
H -1.148 1.573 -0.274
H -1.770 0.257 -1.403

10
transition state, 81 kJ/mol above the reactant
C 0.098 0.996 -0.627
O -0.630 1.713 -1.393
O -1.273 0.488 -1.937
C -0.405 0.001 0.320
C 0.483 -1.098 0.703
O 0.345 0.033 1.553
H 1.157 1.254 -0.561
H -1.475 -0.106 0.393
H 1.449 -1.198 0.221
H 0.030 -2.012 1.065

10
product, -102 kJ/mol relative to the reactant
C 0.015 0.837 -0.804
O -0.783 1.922 -1.133
O -0.641 0.699 -2.016
C -0.448 -0.036 0.301
C 0.422 -1.110 0.776
O 0.290 0.104 1.513
H 1.088 1.011 -0.850
H -1.522 -0.115 0.402
H 1.389 -1.259 0.312
H -0.030 -1.978 1.235

Bond lengths, start to saddle to product (Å; atoms in order): C1–O3 2.23, 1.96, 1.39